Calculated reactions (electronic energies, gas phase; products apart; closed-shell steps only; machine-learned potential, ±0.8 kcal/mol)

reactant: C[C@@H](N)[C@@H]1CC[N:3]1[C@@H:2](C)[CH2:1]C
product: C/[CH:1]=[CH:2]/C.C[C@@H](N)[C@@H]1CC[NH:3]1
bonds: broken C1–H4, C2–N3; formed N3–H4
reaction energy: +22 kcal/mol
barrier: 77 kcal/mol

reactant: CC[C@H](C)N1CC[C@H]1[C@@H:1]([CH3:2])[NH2:3]
product: CC[C@H](C)N1CC[C@H]1[CH:1]=[CH2:2].[NH3:3]
bonds: broken C1–N3, C2–H4; formed N3–H4
reaction energy: +19 kcal/mol
barrier: 78 kcal/mol